Lowest calculated barriers found (gas phase, no zero-point energy; relative to separate molecules; from a machine-learned potential, ±0.9 kcal/mol)

# Br[BH-]1C=[O+]CC1.C=C(N)OC=N

| product | barrier (kcal/mol) | reaction energy (kcal/mol) |
|---|---|---|
| C=C(N)O/C=[NH+]\[BH-](Br)C(C)C=O | 48.1 | -43.6 |